Computed reactions, easiest found (gas phase, no zero-point energy; products apart; machine-learned potential)

reaction, barrier, reaction energy (kJ/mol)
S=C1C[C@H](Br)C[C@H]1Br>>BrSC1=CCC(Br)C1,185 ± 9,7 ± 2
S=C1C[C@H](Br)C[C@H]1Br>>Br.S=C1C=CCC1Br,227 ± 2,62 ± 2
S=C1C[C@H](Br)C[C@H]1Br>>Br.S=C1CC=CC1Br,229 ± 2,82 ± 2
S=C1C[C@H](Br)C[C@H]1Br>>SC1=C[C@H](Br)C[C@H]1Br,254 ± 2,-5 ± 2
S=C1C[C@H](Br)C[C@H]1Br>>SC1=C(Br)CC(Br)C1,282 ± 2,1 ± 2
S=C1C[C@H](Br)C[C@H]1Br>>S=C1[C@H](Br)CC[C@H]1Br,289 ± 2,5 ± 2
S=C1C[C@H](Br)C[C@H]1Br>>S=C1CC[C@H](Br)[C@H]1Br,289 ± 2,-4 ± 2
CCOC/N=C\F>>C=NCF.CC=O,206 ± 2,47 ± 2
CCOC/N=C\F>>F.[C-]#[N+]COCC,218 ± 2,71 ± 2
CCOC/N=C\F>>C=NC(F)OCC,271 ± 2,-5 ± 2
CCOC/N=C\F>>C=C.OC/N=C\F,312 ± 2,78 ± 2
CCOC/N=C\F>>C[C@H]1OCN[C@@H]1F,377 ± 2,-60 ± 2